Isomers, calculated energies in kcal/mol (electronic energies, gas phase; best shapes found; ±0.5 kcal/mol)

| isomer | energy |
|---|---|
| C#C[C@]12N[C@H]1[C@@H](C)O[C@H]2O | 0 |
| C#CC(=C/[O-])/[NH+]=C\C(C)O | 4 |
| C#C[C@]1(C=O)N[C@H]1[C@@H](C)O | 8 |
| CC(O)C1[NH+]2C=[C-]C12C=O | 71 |

---

| isomer | energy |
|---|---|
| C=C(C)C(C)O/C=[O+]/C | 0 |
| COC/[O+]=C/C=C(C)C | 1 |
| COC/[O+]=C\C=C(C)C | 2 |
| C=C(C)CCO/C=[O+]/C | 3 |
| C=C(C)/C(C)=[O+]/COC | 5 |
| C=C(C)C1COC[O+]1C | 19 |
| C=C(C)C/C=[O+]\COC | 20 |
| C=C(C)C1C[O+]1COC | 37 |
| [CH2+]/C(C)=C\COCOC | 41 |